Easiest reactions found, calculated (electronic energies, gas phase; reactants and products apart; closed-shell steps only; ±0.04 eV)

# C#[N+][O-].COS(=O)(=O)OCC(F)(F)F
* CO/N=C\OS(=O)(=O)OCC(F)(F)F, Ea = 1.65 eV, reaction energy -0.87 eV
* COS(=O)(=O)O/C=N\OCC(F)(F)F, Ea = 2.04 eV, reaction energy -0.93 eV
* C#N.COS1(=O)(OCC(F)(F)F)OO1, Ea = 3.10 eV, reaction energy 2.24 eV
* COS1(=O)(OCC(F)(F)F)C=NOO1, Ea = 3.70 eV, reaction energy 3.08 eV


# C#[N+][O-].COS(=O)(=O)OCCC(C)=O
* COS(=O)(=O)OCCC1(C)OC=NO1, Ea = 0.69 eV, reaction energy -1.58 eV


# COS(=O)(=O)OC[SiH3].NN
* COS(=O)(=O)OC.NN[SiH3], Ea = 1.70 eV, reaction energy -0.66 eV
* COS(=O)(O)(NN)OC[SiH3], Ea = 2.76 eV, reaction energy 2.40 eV


# COS(=O)(=O)OCCCl.NN
* COS(=O)(O)(NN)OCCCl, Ea = 2.26 eV, reaction energy 1.73 eV
* C.N[NH2+]C(CCl)OS(=O)(=O)[O-], Ea = 3.16 eV, reaction energy -0.80 eV


# C=CCOS(=O)(=O)OC.NN
* COS(=O)(=O)OCCCNN, Ea = 1.98 eV, reaction energy -0.93 eV
* C=CCOS(=O)(O)(NN)OC, Ea = 2.41 eV, reaction energy 1.87 eV
* C=CCOS(=O)(=O)CO.NN, Ea = 3.67 eV, reaction energy 0.14 eV


# Br.COS(=O)(=O)OC[Si](C)(C)C
* COBr.C[Si](C)(C)COS(=O)O, Ea = 2.98 eV, reaction energy 1.85 eV
* COS(O)(OBr)OC[Si](C)(C)C, Ea = 3.14 eV, reaction energy 3.00 eV